Substitution at carbon: 17 computed examples (gas phase, electronic energies; relative to the pair in contact; products in contact; closed-shell steps only)

(barrier, reaction energy; kcal/mol)
- C=[O+]C.O=C(O)CCC(=O)O → C=O.COC(=[OH+])CCC(=O)O: 14.5 ± 0.4, -10.3 ± 0.5
- O=C(O)Cc1ccc(Cl)cc1.[Br-] → O=C(O)Cc1ccc(Br)cc1.[Cl-]: 46.4 ± 0.9, +6.7 ± 0.9
- C=[O+]C.O=C(O)Cc1cccs1 → C=O.C[s+]1cccc1CC(=O)O: 49.3 ± 0.8, +0.9 ± 0.8
- COCC(=O)O.[N-]=[N+]=[N-] → CN=[N+]=[N-].O=C(O)C[O-]: 50.0 ± 0.7, +32.6 ± 0.6
- C=[O+]C.O=C(O)Cc1ccco1 → C=O.C[o+]1cccc1CC(=O)O: 55.0 ± 0.5, +19.1 ± 0.5
- C=[N+]([O-])[O-].N#CCc1ccccn1 → [CH2-]C#N.[CH2-][N+](=O)Oc1ccccn1: 55.1 ± 0.9, +41.6 ± 0.9
- O=C(O)Cc1ccccc1.[Cl-] → ClCc1ccccc1.O=[C-]O: 68.1 ± 0.8, +60.7 ± 0.8
- CC(=O)[O-].CSCC(=O)O → CSCOC(C)=O.O=[C-]O: 69.3 ± 0.7, +50.1 ± 0.7
- CC(=O)[O-].CS(=O)(=O)CC(=O)O → COC(C)=O.O=C(O)CS(=O)[O-]: 69.3 ± 0.8, +11.6 ± 0.9
- NCC(=O)O.[Cl-] → NCCl.O=[C-]O: 73.2 ± 0.4, +65.6 ± 0.4
- O=C(O)Cc1ccc(Cl)cc1.[Br-] → C=C([O-])O.Clc1ccc(Br)cc1: 73.5 ± 1.0, +57.5 ± 1.0
- CCCC(=O)O.O=P([O-])(O)O → CCCOP(=O)(O)O.O=[C-]O: 75.7 ± 0.8, +64.9 ± 0.8
- O=C(O)CCO.[Cl-] → O=[C-]O.OCCCl: 76.4 ± 0.5, +63.3 ± 0.5
- CC(=O)O.[Br-] → CBr.O=[C-]O: 77.6 ± 0.4, +76.3 ± 0.5
- C=CCC(=O)O.[Br-] → C=CCBr.O=[C-]O: 83.7 ± 0.5, +79.3 ± 0.6
- O=C(O)CC1CCC1.[Cl-] → ClCC1CCC1.O=[C-]O: 83.8 ± 0.6, +74.9 ± 0.7
- CC(C)CC(=O)O.[Cl-] → C=C([O-])O.CC(C)Cl: 106.9 ± 0.6, +56.5 ± 0.6